Easiest reactions found, calculated (gas phase, electronic energies; relative to separate molecules; products apart, ions in contact; closed-shell steps only; machine-learned potential)

[OH+]=CCCF
  OCC[CH+]F   barrier 165 ± 1 kJ/mol   energy change 117 ± 1 kJ/mol  ([1,3] hydrogen shift)
  C=C.[OH+]=CF   barrier 168 ± 2 kJ/mol   energy change 131 ± 2 kJ/mol  (loss of ethylene)
  C=CC=[OH+].F   barrier 184 ± 2 kJ/mol   energy change -11 ± 1 kJ/mol  (loss of hydrogen fluoride)
  C#[O+].CCF   barrier 320 ± 2 kJ/mol   energy change 98 ± 1 kJ/mol
  [H][H].[O+]#CCCF   barrier 367 ± 1 kJ/mol   energy change 109 ± 1 kJ/mol  (loss of hydrogen)

CCC1(Cl)C=C(S)C1
  C=C(S)/C=C(/Cl)CC   barrier 139 ± 2 kJ/mol   energy change -18 ± 2 kJ/mol  (ring opening)
  C/C=C1\C=C(S)C1.Cl   barrier 179 ± 2 kJ/mol   energy change 78 ± 2 kJ/mol  (loss of hydrogen chloride)
  CCC1=CC(S)=C1.Cl   barrier 226 ± 3 kJ/mol   energy change 225 ± 2 kJ/mol  (loss of hydrogen chloride)
  C=C.SC1C=C(Cl)C1   barrier 280 ± 2 kJ/mol   energy change 133 ± 2 kJ/mol  (loss of ethylene)
  CCC(C)(Cl)C=C=S   barrier 286 ± 2 kJ/mol   energy change -18 ± 2 kJ/mol

C=C(C)CC(F)OC(C)=O
  C=C(C)/C=C\F.CC(=O)O   barrier 227 ± 3 kJ/mol   energy change 79 ± 3 kJ/mol  (loss of acetic acid)
  CC1=C[C@@H](F)O[C@@](C)(O)C1   barrier 252 ± 3 kJ/mol   energy change 4 ± 3 kJ/mol
  CC1=C[C@@H](F)O[C@](C)(O)C1   barrier 254 ± 3 kJ/mol   energy change 15 ± 3 kJ/mol
  C=C(C)CC(F)OC(=C)O   barrier 316 ± 3 kJ/mol   energy change 108 ± 3 kJ/mol  ([1,3] hydrogen shift)
  CC(=O)[C@@]1(C)CO[C@H](F)C1   barrier 320 ± 3 kJ/mol   energy change 3 ± 3 kJ/mol
  C=C(C)CC(O)F.C=C=O   barrier 322 ± 3 kJ/mol   energy change 152 ± 3 kJ/mol  (loss of ketene)
  C=C(C)CC(C)=O.O=CF   barrier 382 ± 3 kJ/mol   energy change 72 ± 3 kJ/mol

Nc1ccc(CC(=[OH+])F)cc1
  F.Nc1ccc(CC#[O+])cc1   barrier 225 ± 3 kJ/mol   energy change -3 ± 3 kJ/mol  (loss of hydrogen fluoride)
  N=C1C=CC(CC(=[OH+])F)=CC1   barrier 354 ± 3 kJ/mol   energy change 157 ± 3 kJ/mol  (hydrogen shift)

CC(=O)OC(CC1CC1)B(O)O
  C[C@@]1(O)OB(O)[C@@H](CC2CC2)O1   barrier 194 ± 4 kJ/mol   energy change 52 ± 4 kJ/mol
  CC(=O)O.OB(O)/C=C\C1CC1   barrier 224 ± 4 kJ/mol   energy change 65 ± 4 kJ/mol  (loss of acetic acid)
  C/C(OB(O)O)=[O+]/[CH-]CC1CC1   barrier 258 ± 4 kJ/mol   energy change 212 ± 4 kJ/mol  ([1,4] shift of a group)
  C=C(C)CC(OC(C)=O)B(O)O   barrier 325 ± 9 kJ/mol   energy change -27 ± 4 kJ/mol
  C=C=O.OB(O)C(O)CC1CC1   barrier 338 ± 4 kJ/mol   energy change 183 ± 4 kJ/mol  (loss of ketene)
  CC/C=C\C(OC(C)=O)B(O)O   barrier 342 ± 9 kJ/mol   energy change -16 ± 4 kJ/mol
  CC(=O)C1(CC(O)B(O)O)CC1   barrier 405 ± 4 kJ/mol   energy change 62 ± 4 kJ/mol
  C[C]O.O=C(CC1CC1)B(O)O   barrier 449 ± 4 kJ/mol   energy change 341 ± 4 kJ/mol

CC(=N)C(C)C.CC1OBSS1
  CC1OB(CC(=N)C(C)C)SS1.[H][H]   barrier 239 ± 4 kJ/mol   energy change 12 ± 4 kJ/mol